Loss of ethylene, calculated barrier and reaction energy (gas phase, no zero-point energy; products apart; closed-shell steps only; machine-learned potential, ±0.03 eV)

barrier, reaction energy in eV
CCCCB(N)CC>>C=C.CCCCBN  2.71  +1.44
CCC([SiH3])(Cl)C=O>>C=C.O/C=C(\[SiH3])Cl  2.55  +1.47
CCS/C(CCF)=N/C>>C/N=C(/S)CCF.C=C  3.35  +1.22
C=CC(CC)CC(=S)CCl>>C/C=C/CC(=S)CCl.C=C  2.62  +1.06
C=C(O)C(Cl)CC>>C/C(O)=C/Cl.C=C  2.58  +1.06
CCN/C(=C/Br)OCC>>C=C.CCN/C(O)=C/Br  2.84  +0.60